Computed reactions, easiest found (gas phase, electronic energies; products apart; from a machine-learned potential, ±0.6 kcal/mol)

reaction, barrier, reaction energy (kcal/mol)
OC1(CBr)CCNCO1>>O=C(CBr)CCNCO  45.2  10.0
OC1(CBr)CCNCO1>>C=NCCC(O)(O)CBr  50.0  7.5
OC1(CBr)CCNCO1>>OCC1(Br)CCNCO1  58.3  2.9
OC1(CBr)CCNCO1>>BrCC1=CCNCO1.O  76.9  17.0
OC1(CBr)CCNCO1>>OCNC/C=C(/O)CBr  79.1  20.0
OC1(CBr)CCNCO1>>CBr.O=C1CCNCO1  79.2  6.1
OC1(CBr)CCNCO1>>CCNCOC(=O)CBr  89.1  1.6
C[C@H](O)[C@@H](O)C(N)(Cl)Cl>>C[C@H](O)[C@@H](O)C(=N)Cl.Cl  22.8  7.5
C[C@H](O)[C@@H](O)C(N)(Cl)Cl>>CC(O)/C(O)=C(/N)Cl.Cl  73.4  12.1
C[C@H](O)[C@@H](O)C(N)(Cl)Cl>>C=CC(O)C(N)(Cl)Cl.O  74.2  15.1
C[C@H](O)[C@@H](O)C(N)(Cl)Cl>>C/C=C(/O)C(N)(Cl)Cl.O  77.2  16.0
C[C@H](O)[C@@H](O)C(N)(Cl)Cl>>C/C(O)=C\C(N)(Cl)Cl.O  83.8  10.9
C[C@H](O)[C@@H](O)C(N)(Cl)Cl>>CC=O.NC(Cl)(Cl)CO  99.5  15.5